Isomers by computed energy, eV (gas phase, no zero-point energy; best shapes found)

isomer,energy
CC(=O)C(C)(C)C=O,0.00
CC(C)C(=O)CC=O,0.08 ± 0.01
C=C(O)C(C)(C)C=O,0.48 ± 0.01
CC(C)=C(O)CC=O,0.49 ± 0.01
CC1(C)C(=O)CC1O,0.52 ± 0.01

isomer,energy
C=C[C@@H]1P=CCN[C@@]1(C)N,0.00
C=C1[C@@H]2P1CCN[C@@]2(C)N,0.19 ± 0.03
C=C1CP1CCNC(C)=N,0.40 ± 0.03
CC1(N)C=C2CP2CCN1,0.48 ± 0.03
C=C1C(C(C)=N)P1CCN,0.63 ± 0.03

isomer,energy
C=CC(Cl)(COC=O)N=N,0.00
C[C@@H]1N2N=C(O)OC[C@]12Cl,0.03 ± 0.03
C=CC(Cl)(C=O)N/N=C/O,0.09 ± 0.03
C=C[C@@]1(Cl)CO[C@H](O)N=N1,0.34 ± 0.03
C=CC(Cl)(CO)/N=N\C=O,0.72 ± 0.03

isomer,energy
COC1=C(SC)SCNC1=O,0.00
COC1=C(SC)SCN=C1O,0.37 ± 0.03
C=NC(=O)C(OC)C(=S)SC,0.95 ± 0.03
C=NC(=O)/C(OC)=C(\S)SC,1.07 ± 0.03
C=[NH+]/C([O-])=C(/OC)C(=S)SC,1.22 ± 0.03

isomer,energy
C=C1[C@@H](C)OC[C@@]1(C)N,0.00
C=CC(=C)C(C)(N)CO,0.51 ± 0.03
CC(N)(CO)C1=CCC1,0.72 ± 0.03
C=C1[C@@H](C)N[C@]1(C)CO,0.75 ± 0.03

isomer,energy
C/C=C/[NH+]=C(/C)O,0.00
CC/C=[NH+]\C(C)=O,0.29 ± 0.02
C/C(O)=[NH+]/C1CC1,0.32 ± 0.02
CC/C=N/C(C)=[OH+],0.46 ± 0.02
C[C@@H]1C=[NH+][C@]1(C)O,0.80 ± 0.02
C[C-]1[NH+]=CC(C)[OH+]1,3.02 ± 0.02

isomer,energy
O=CC1=C(S)CC(Br)(Br)C1,0.00
CC(Br)(Br)CC(=C=S)C=O,0.70 ± 0.03
CC(Br)(Br)CC1=COC1=S,1.60 ± 0.03

isomer,energy
O=CCN1CC(=O)C(O)=N1,0.00
C=COC(=O)CNN=C=O,0.20 ± 0.03
O=C1N2CCOC1(O)C=N2,0.61 ± 0.03
C=COC1(O)CN=NC1=O,0.84 ± 0.03
O=CCOC1=C(O)CN=N1,1.03 ± 0.03

isomer,energy
CC/C(=C/C#N)CCl,0.00
CC[C@@]1(Cl)C[C@@H]1C#N,0.40 ± 0.02
CC/C(C=C=N)=C/Cl,1.03 ± 0.02
CC/C(C=C=N)=C\Cl,1.05 ± 0.02
N=C=CC1(CCl)CC1,1.46 ± 0.02
CCC(=C=C=N)CCl,1.68 ± 0.02
C=C(C=C=NCl)CC,2.14 ± 0.02

isomer,energy
CCC(=N)C([SiH3])CC(=S)Cl,0.00
C=C(Cl)SN/C(=C\[SiH3])CC,0.65 ± 0.03
CC/C(=C/[SiH3])N1SC1(C)Cl,0.99 ± 0.03
CC/C(=C/[SiH3])N=S=C(C)Cl,1.57 ± 0.03